Calculated reactions, lowest barriers found (gas phase, electronic energies; products apart; closed-shell steps only)

Reactions of CCB(SC)C(C)=C=CN

| product | barrier (kcal/mol) | reaction energy (kcal/mol) | kind |
|---|---|---|---|
| CCB(SC)/C(C)=C\C=N | 55 ± 1 | -15 ± 1 | [1,3] hydrogen shift |
| CCB(SC)/C(C)=C/C=N | 55 ± 1 | -15 ± 1 | [1,3] hydrogen shift |
| CSB1C(C)=C[C@H](N)[C@H]1C | 106 ± 1 | -26 ± 1 |  |

Reactions of C#C/C=C(\O)CN[SiH3]

| product | barrier (kcal/mol) | reaction energy (kcal/mol) | kind |
|---|---|---|---|
| C=C=CC(=O)CN[SiH3] | 37 ± 1 | -8 ± 1 | [1,5] hydrogen shift |
| OC12C=C1C[SiH2]NC2 | 65 ± 1 | -1 ± 1 |  |
| OC1C=C=C[SiH2]NC1 | 66 ± 1 | -13 ± 1 |  |

Reactions of CCC[C@H]1[C@H](C)[C@@H]1OO

| product | barrier (kcal/mol) | reaction energy (kcal/mol) | kind |
|---|---|---|---|
| C=CC(C=O)CCC.O | 24 ± 2 | -59 ± 1 | loss of water |